Easiest reactions found, calculated (gas phase, electronic energies; products apart, ions in contact; closed-shell steps only; machine-learned potential)

Start: CCN(C)CSN=C=NC

| product | barrier (kcal/mol) | reaction energy (kcal/mol) |
|---|---|---|
| CCN(C)C=S.CNC#N | 38.9 ± 0.7 | -13.8 ± 0.7 |
| C[N-]C1=N[SH+]CN(C)CC1 | 72.1 ± 0.7 | 17.6 ± 0.7 |
| C=C.CN=C=NSCNC | 73.3 ± 0.7 | 20.9 ± 0.7 |

* * *

Start: N#CCC(/C=C/[O-])C(F)(F)F

| product | barrier (kcal/mol) | reaction energy (kcal/mol) |
|---|---|---|
| O=C[C@@H]1C[C@H]1C(F)(F)F.[C-]#N | 42.0 ± 0.8 | 14.3 ± 0.8 |
| N#C[CH-]C(CC=O)C(F)(F)F | 42.5 ± 0.8 | 8.3 ± 0.8 |
| F.N#CCC(/C=C/[O-])=C(F)F | 73.0 ± 0.8 | 13.6 ± 0.8 |

* * *

Start: CC/C(F)=C\S

| product | barrier (kcal/mol) | reaction energy (kcal/mol) |
|---|---|---|
| CCC1(F)CS1 | 49.4 ± 2.0 | -2.5 ± 0.4 |
| CCC(F)C=S | 62.0 ± 0.4 | 1.0 ± 0.4 |
| C.C=C(F)C=S | 69.3 ± 0.4 | 19.1 ± 0.4 |

* * *

Start: CC(C)(CN)/N=C/N

| product | barrier (kcal/mol) | reaction energy (kcal/mol) |
|---|---|---|
| C=N.CC(C)=NCN | 61.5 ± 0.6 | 31.6 ± 0.6 |
| CC1(C)CNC=N1.N | 65.3 ± 0.6 | 1.4 ± 0.6 |